[R]C1=CC1 with hydroxyborane (addition): computed barriers against R (gas phase, no zero-point energy; relative to separate molecules; lowest routes found; from a machine-learned potential)

R = 4-methylphenyl: BO.Cc1ccc(C2=CC2)cc1 → BOC1(c2ccc(C)cc2)CC1

barrier, reaction energy (eV)
R = trifluoromethyl, 2.09 ± 0.03, -1.79 ± 0.03
R = methoxycarbonyl, 2.12 ± 0.03, -1.78 ± 0.03
R = 4-methylphenyl, 1.80 ± 0.04, -1.44 ± 0.04
R = carboxymethyl, 1.91 ± 0.03, -1.67 ± 0.03
R = carbamoyl, 1.90 ± 0.02, -1.81 ± 0.02
R = fluoro, 1.90 ± 0.02, -2.02 ± 0.02
R = carboxy, 2.09 ± 0.02, -1.77 ± 0.02
R = H, 2.04 ± 0.02, -1.72 ± 0.02
R = amino, 1.15 ± 0.02, -1.65 ± 0.02
R = 2-hydroxyethyl, 1.97 ± 0.02, -1.60 ± 0.02
R = chloromethyl, 1.98 ± 0.02, -1.73 ± 0.02